Computed reactions, easiest found (electronic energies, gas phase; relative to the pair in contact; products in contact; closed-shell steps only)

{
 "reactant": "CO.[C-]#CCC(C)=O",
 "reactions_kcal_mol": [
  {
   "product": "CC#CCC(C)=O.[OH-]",
   "barrier": 82.8,
   "reaction_energy": 2.2,
   "error": 0.4,
   "type": "substitution at carbon"
  }
 ]
}

{
 "reactant": "Cc1cccc[nH+]1.N",
 "reactions_kcal_mol": [
  {
   "product": "CC1=CCC(N)C=[NH+]1",
   "barrier": 80.3,
   "reaction_energy": 38.2,
   "error": 0.7,
   "type": "addition"
  }
 ]
}